Partners for CC(=O)NC#N: lowest computed barriers found (gas phase, no zero-point energy; reactants and products apart; from a machine-learned potential, ±0.6 kcal/mol)

methylborane: CBNC#N.CC=O, barrier 12.2 kcal/mol, ΔE -28.5 kcal/mol
formic acid: CC(O)(NC#N)OC=O, barrier 15.2 kcal/mol, ΔE 0.8 kcal/mol
pyridine: CC(=O)N=C=N.c1ccncc1, barrier 15.5 kcal/mol, ΔE 8.4 kcal/mol
isoprene: CC(=O)NC1=NCC(C)=CC1, barrier 30.1 kcal/mol, ΔE -28.7 kcal/mol
hydrogen cyanide: CC(=O)N=C=NC=N, barrier 34.3 kcal/mol, ΔE 2.1 kcal/mol
hydrogen fluoride: CC(O)(F)NC#N, barrier 35.0 kcal/mol, ΔE 0.0 kcal/mol
methylamine: CNC(C)(O)NC#N, barrier 35.1 kcal/mol, ΔE -3.4 kcal/mol
methanethiol: C/C(O)=N/C#N.CS, barrier 35.8 kcal/mol, ΔE 4.7 kcal/mol
boron trifluoride: CC(=N)[O+]=C=N[B-](F)(F)F, barrier 37.5 kcal/mol, ΔE 16.8 kcal/mol
furan: CC(=O)N=C=NC1C=COC1, barrier 38.2 kcal/mol, ΔE 7.3 kcal/mol
performic acid: CC(=O)NC(=N)OOC=O, barrier 38.6 kcal/mol, ΔE -15.9 kcal/mol
ethanol: CCOC(C)=O.N#CN, barrier 46.4 kcal/mol, ΔE -6.4 kcal/mol
phosphine: CC(=O)NC(=N)P, barrier 51.9 kcal/mol, ΔE -14.9 kcal/mol